Substituent effects on [R]C=CO with methyl vinyl ether (addition), calculated (gas phase, no zero-point energy; relative to separate molecules; lowest routes found)

R = carboxy: C=COC.O=C(O)/C=C/O → COCCC(C=O)C(=O)O

R,barrier / kcal/mol,reaction energy / kcal/mol
allyl,40.9 ± 0.4,-28.3 ± 0.4
amino,30.6 ± 0.6,-30.0 ± 0.6
carboxy,35.3 ± 0.4,-23.1 ± 0.4
silyl,36.1 ± 0.6,-26.2 ± 0.6
acetyl,35.5 ± 0.4,-23.8 ± 0.4
methoxycarbonyl,35.2 ± 0.5,-23.1 ± 0.4
methyl,33.3 ± 0.3,-29.1 ± 0.3
2-furyl,34.8 ± 0.5,-24.9 ± 0.5
H,34.8 ± 0.3,-29.2 ± 0.3